Calculated reactions and barriers (gas phase, no zero-point energy; reactants and products apart; from a machine-learned potential)

CC(/C=[CH:1]/B(O)O)=[O:2].CN(C)[CH3:3]>>C/C(=C/[CH:1](B(O)O)[CH2:3]N(C)C)[OH:2]
broken C3–H4; formed C1–C3, O2–H4
Ea = 46 ± 1 kcal/mol, reaction energy -17 ± 1 kcal/mol

CN(C)[CH3:3].O=[C:1](/C=C/B(O)O)[CH3:2]>>CN(C)[CH2:3][C:1](=O)/C=C/B(O)O.[CH4:2]
broken C1–C2, C3–H4; formed C1–C3, C2–H4
Ea = 92 ± 1 kcal/mol, reaction energy -2 ± 1 kcal/mol

CC(/C=[CH:1]\[SiH3])=[O:2].CN(C)[CH3:3]>>C/C(=C/[CH2:1][SiH3])[O:2][CH2:3]N(C)C
broken C3–H4; formed C1–H4, O2–C3
Ea = 42 ± 1 kcal/mol, reaction energy -6 ± 1 kcal/mol

CC(/C=[CH:1]\[SiH3])=[O:2].CN(C)[CH3:3]>>C/C(=C/[CH:1]([SiH3])[CH2:3]N(C)C)[OH:2]
broken C3–H4; formed C1–C3, O2–H4
Ea = 51 ± 2 kcal/mol, reaction energy -12 ± 1 kcal/mol